[1,5] hydrogen shift, calculated (gas phase, no zero-point energy; closed-shell steps only; ±3 kJ/mol)

barrier, reaction energy in kJ/mol
C=C1/C(=C/C)N=CCC1O → C=C1C(CC)=NC=CC1O: 282, 3
CC#C/C(C)=C(/O)NN → CC=C=C(C)/C(O)=N/N: 161, -41
COCC=C=C1C=CC=[S+]1 → C/[O+]=C/C=C=C1CC=CS1: 249, 38
C=C1C=C(C)C(Br)C(=N)C1 → CC1=CC(C)=C(Br)C(=N)C1: 283, -14
C=C(C)/C(C(=S)Cl)=C(\C)N → C=C(C)/C(C(C)=N)=C(/S)Cl: 52, 50
C=CN(C)C(=S)NO → C/C=[N+](C)/C([S-])=N/O: 215, 40
C=Cc1c(C)coc1N → C=CC1=C(C)COC1=N: 387, -3
C=NOC(=S)/N=C\C → C=C/N=C(\S)ON=C: 122, 31
CSCOC=[N+](C)C → C=[S+]COCN(C)C: 253, 201
C=C/C(SC)=C(\N)N1CC1 → C/C=C(/SC)C(=N)N1CC1: 122, -15